Calculated start, saddle point and product (electronic energies, gas phase; machine-learned potential, ±0.02 eV)

C#CCC(CCC(=O)O)C(=O)O → C#CCC1CC=C(O)OC1(O)O

22
reactant, positions in Å
C -0.59 -0.76 0.38
C -0.03 0.16 -0.70
C 0.81 -0.61 -1.69
O 0.82 -1.81 -1.84
O 1.56 0.21 -2.45
C 0.48 -1.37 1.28
C 1.13 -0.36 2.18
O 0.86 0.81 2.26
O 2.10 -0.92 2.93
C -1.16 0.85 -1.49
C -1.94 1.76 -0.64
C -2.56 2.50 0.07
H -1.14 -1.57 -0.10
H -1.29 -0.18 0.99
H 0.59 0.93 -0.26
H 2.03 -0.35 -3.07
H 1.25 -1.87 0.71
H 0.04 -2.13 1.93
H 2.46 -0.21 3.49
H -0.73 1.42 -2.32
H -1.82 0.10 -1.91
H -3.11 3.16 0.70

22
transition state, 2.24 eV above the reactant
C -0.73 -0.44 0.79
C -0.21 0.54 -0.28
C 1.07 -0.02 -0.83
O 1.16 -1.28 -1.04
O 1.75 0.79 -1.65
C 0.37 -1.30 1.39
C 1.62 -0.71 1.55
O 2.06 0.18 0.75
O 2.47 -1.19 2.47
C -1.21 0.73 -1.42
C -2.48 1.26 -0.93
C -3.52 1.70 -0.50
H -1.48 -1.09 0.33
H -1.26 0.13 1.56
H 0.02 1.51 0.16
H 2.45 0.26 -2.05
H 0.84 -1.68 0.01
H 0.10 -2.07 2.09
H 3.33 -0.79 2.28
H -0.80 1.41 -2.16
H -1.38 -0.23 -1.92
H -4.43 2.08 -0.13

22
product, 1.26 eV relative to the reactant
C -0.79 -0.52 0.81
C -0.20 0.50 -0.16
C 1.14 -0.02 -0.65
O 1.07 -1.27 -1.27
O 1.69 0.86 -1.54
C 0.27 -1.05 1.74
C 1.56 -0.78 1.53
O 2.05 -0.11 0.46
O 2.54 -1.13 2.38
C -1.13 0.78 -1.34
C -2.43 1.30 -0.90
C -3.49 1.72 -0.51
H -1.27 -1.33 0.25
H -1.59 -0.04 1.38
H 0.00 1.43 0.37
H 2.45 0.43 -1.94
H 0.84 -1.92 -0.59
H 0.01 -1.63 2.61
H 3.38 -0.94 1.95
H -0.67 1.51 -2.01
H -1.28 -0.14 -1.91
H -4.42 2.10 -0.19

Changing bonds at start, saddle and product (Å; atoms numbered as listed): C6–H17 1.09, 1.50, 2.55; C3–O8 4.20, 1.88, 1.44; O4–H17 2.58, 1.17, 0.96